Computed reactions, easiest found (gas phase, electronic energies; products apart; closed-shell steps only; machine-learned potential)

C=C(C)/N=N/C(C)C
  C=C(C)[N-][NH+]=C(C)C   reaction energy 13.1 ± 0.6 kcal/mol, barrier 60.6 ± 0.6 kcal/mol  ([1,2] hydrogen shift)
  C=C(C)NN=C(C)C   reaction energy -3.0 ± 0.6 kcal/mol, barrier 69.4 ± 0.6 kcal/mol  ([1,3] hydrogen shift)
  CC(C)=NN1CC1C   reaction energy 11.5 ± 0.6 kcal/mol, barrier 95.3 ± 0.6 kcal/mol

C[C@@H](N)[C@H](O)NO[SiH2]N
  CC(N)C=O.NO[SiH2]N   reaction energy 20.5 ± 0.6 kcal/mol, barrier 43.5 ± 0.6 kcal/mol
  C[C@@H](N)[C@H](O)N[Si@@H](N)O   reaction energy -69.3 ± 0.6 kcal/mol, barrier 53.8 ± 0.6 kcal/mol
  CC(N)/C=N/O[SiH2]N.O   reaction energy 9.3 ± 0.6 kcal/mol, barrier 58.2 ± 0.6 kcal/mol  (loss of water)
  CC(N)/C=N\O[SiH2]N.O   reaction energy 10.4 ± 0.6 kcal/mol, barrier 60.8 ± 0.6 kcal/mol  (loss of water)
  C[C@@H](N)[C@@H](N)O.N[SiH]=O   reaction energy -15.8 ± 0.6 kcal/mol, barrier 73.1 ± 2.1 kcal/mol
  C[C@@H](N)[C@H](O)N=O.N[SiH3]   reaction energy 63.5 ± 0.6 kcal/mol, barrier 88.0 ± 0.7 kcal/mol

CSC1(NC#N)CC=CN1
  CSC1=NC=CC1.N=C=N   reaction energy 9.6 ± 0.7 kcal/mol, barrier 24.2 ± 0.7 kcal/mol
  CS.N#C/N=C1\CC=CN1   reaction energy 1.6 ± 0.7 kcal/mol, barrier 38.3 ± 0.7 kcal/mol  (loss of methanethiol)
  CSC1(N=C=[N-])CC=C[NH2+]1   reaction energy 26.9 ± 0.7 kcal/mol, barrier 38.5 ± 0.7 kcal/mol  ([1,3] hydrogen shift)
  CSC1(N=C=[N-])CCC=[NH+]1   reaction energy 19.3 ± 0.7 kcal/mol, barrier 39.2 ± 0.7 kcal/mol  ([1,4] hydrogen shift)
  CS/C(CCC=N)=N\C#N   reaction energy 0.1 ± 0.7 kcal/mol, barrier 51.6 ± 0.7 kcal/mol